Loss of acetylene, calculated (electronic energies, gas phase; products apart; closed-shell steps only; from a machine-learned potential)

reaction energy in kcal/mol
C=CC1CCC=C1COC | C#C.COCC1=CCCC1 | +39.1 ± 0.4
C=C[C@]1(C(=C)O)C[C@@H]1C | C#C.C/C(O)=C1/CC1C | +47.6 ± 0.4
C#C[C@]1(N)CC[C@H](SC)CO1 | C#C.CSC1CCC(=N)OC1 | +17.1 ± 0.8
C=CC/C=C1/CO1 | C#C.C=CC1CO1 | +31.5 ± 0.3
C#CC(C)(C)C/C(C)=C/C | C#C.C=C(C)C/C(C)=C/C | +25.8 ± 0.4
C=CC(O)/C(=C/C)CC | C#C.CCC(=CO)CC | +36.6 ± 0.4
C=CC(CC)C(=C)CCl | C#C.CC/C=C(/C)CCl | +37.6 ± 0.6
C=CC(CF)COC | C#C.COCCCF | +38.0 ± 0.6
C=CN(O)C#CC(=O)O | C#C.O=C(O)C=C=NO | +17.8 ± 0.6
C=CC1C=CCC1 | C#C.C1=CCCC1 | +39.2 ± 0.3
C#CC(C)(C)C/C(C)=C/C | C#C.C/C=C(\C)C=C(C)C | +24.4 ± 0.4